Calculated reactions, lowest barriers found (gas phase, no zero-point energy; reactants and products apart; closed-shell steps only)

product, barrier, reaction energy (kcal/mol)

**CC1=N[C]C(F)O1**
CC(=O)N=C=CF	3.9 ± 0.5	-31.1 ± 0.5
Cc1ncc(F)o1	15.0 ± 0.5	-63.5 ± 0.5
Cc1nc(F)co1	33.0 ± 0.6	-65.3 ± 0.5
CC#N.FC1[C]O1	56.0 ± 0.6	18.4 ± 0.5

---

**CC(C)=C1C=CC=[O+]1**
C=C(C)C1=[O+]CC=C1	72.5 ± 0.5	5.0 ± 0.3
CC#C/C=C\C=[O+]\C	120.8 ± 2.1	46.1 ± 0.3

---

**CN1CC1=N.FP1CC1**
CN1CC(=N)CCP1F	34.6 ± 0.7	-74.4 ± 0.6

---

**CO/C=C/[C@@]1(O)C[C@@H]1N**
COC/C=C(\O)CC=N	49.3 ± 0.7	-11.6 ± 0.6
CO/C=C/C1=CC1N.O	79.2 ± 0.6	28.8 ± 0.6
COC[C@H]1O[C@@]12C[C@@H]2N	80.0 ± 0.7	23.6 ± 0.6